Computed reactions, easiest found (gas phase, electronic energies)

C/C=C1\[C@H]2O[C@](C)([C@@H]2C)N1C
1. C/C=C1\[C@@H]([O-])[C@@H](C)C(C)=[N+]1C; barrier 21.2 ± 0.8 kcal/mol, ΔE = +16.2 ± 0.8 kcal/mol
2. C/C=C/C(=C\C)N(C)C(C)=O; barrier 40.0 ± 2.2 kcal/mol, ΔE = -30.0 ± 0.8 kcal/mol